Easiest reactions found, calculated (electronic energies, gas phase; products apart; closed-shell steps only)

reaction, reaction energy, barrier (kcal/mol)
CSCC1CC1>>C=CCCSC,-5.3 ± 0.4,69.4 ± 2.1
CSCC1CC1>>C/C=C/CSC,-8.8 ± 0.4,70.2 ± 2.1
CSCC1CC1>>[CH2-]/[S+]=C/C1CC1.[H][H],+69.5 ± 0.4,85.2 ± 0.4